Calculated reaction path (gas phase, no zero-point energy; from a machine-learned potential, ±0.7 kcal/mol)

C=CC(F)(F)OC(C)OC → C=CC(O)(F)F.C=COC

Start (Å)
C -1.098 0.039 -2.583
C -1.556 -0.336 -1.393
C -1.423 0.490 -0.149
F -0.878 1.705 -0.443
F -2.646 0.736 0.360
O -0.725 -0.107 0.859
C 0.663 -0.405 0.604
C 0.845 -1.896 0.557
O 1.417 0.092 1.647
C 1.457 1.509 1.698
H -1.213 -0.600 -3.444
H -0.605 0.990 -2.717
H -2.057 -1.281 -1.239
H 0.945 0.079 -0.338
H 0.491 -2.325 1.492
H 0.280 -2.319 -0.270
H 1.898 -2.136 0.431
H 2.132 1.770 2.506
H 0.469 1.922 1.894
H 1.835 1.918 0.757

Saddle point (Å), 51.1 kcal/mol above the start
C -1.584 -0.324 -2.222
C -1.935 -0.629 -0.975
C -1.622 0.202 0.242
F -1.038 1.427 -0.219
F -2.823 0.639 0.777
O -0.861 -0.361 1.114
C 1.479 -0.273 0.244
C 1.288 -1.665 0.221
O 1.999 0.319 1.248
C 1.668 1.724 1.410
H -1.799 -0.996 -3.040
H -1.101 0.615 -2.451
H -2.438 -1.559 -0.745
H 1.059 0.350 -0.542
H 0.160 -1.388 0.597
H 1.201 -2.105 -0.762
H 1.802 -2.238 0.981
H 2.399 2.119 2.103
H 0.656 1.763 1.802
H 1.721 2.223 0.446

Product (Å), +15.3 kcal/mol from the start
C -1.750 -0.440 -2.075
C -2.121 -0.761 -0.841
C -1.862 0.098 0.360
F -1.254 1.265 -0.018
F -3.028 0.458 0.930
O -1.136 -0.507 1.334
C 1.743 -0.235 0.060
C 1.651 -1.566 -0.005
O 2.270 0.404 1.123
C 1.869 1.767 1.243
H -1.956 -1.101 -2.902
H -1.245 0.492 -2.283
H -2.636 -1.685 -0.617
H 1.400 0.403 -0.749
H -0.327 -0.866 0.937
H 1.281 -2.020 -0.910
H 1.993 -2.193 0.804
H 2.529 2.222 1.973
H 0.836 1.830 1.580
H 1.972 2.280 0.286

Bond lengths, start to saddle to product (Å; atoms in order): O6–C7 1.44, 2.50, 3.16; C8–H15 1.09, 1.22, 2.30; O6–H15 2.61, 1.54, 0.97


C#CC([SiH3])(/C=C\C)N/C=C/S → C#CC([SiH3])(/C=C\C)NCC=S ([1,3] hydrogen shift)

Start (Å)
C 1.537 -1.538 -2.718
C 0.780 -1.030 -1.928
C -0.176 -0.403 -1.012
Si -1.897 -0.871 -1.692
C -0.019 1.108 -1.078
C -0.415 2.004 -0.168
C -1.111 1.752 1.139
N -0.034 -1.002 0.320
C 1.182 -0.856 0.969
C 1.341 -0.803 2.298
S 2.947 -0.906 3.012
H 2.210 -1.991 -3.403
H -1.991 -2.331 -1.846
H -2.085 -0.187 -2.981
H -2.904 -0.400 -0.716
H 0.456 1.473 -1.981
H -0.197 3.040 -0.397
H -1.545 2.673 1.518
H -0.413 1.381 1.891
H -1.921 1.029 1.038
H -0.831 -0.852 0.918
H 2.044 -0.844 0.312
H 0.488 -0.828 2.966
H 2.995 0.321 3.547

Saddle point (Å), 59.0 kcal/mol above the start
C 1.458 -1.546 -2.653
C 0.732 -0.994 -1.863
C -0.176 -0.307 -0.943
Si -1.927 -0.549 -1.664
C 0.138 1.182 -0.942
C -0.155 2.077 0.006
C -0.858 1.856 1.317
N -0.134 -0.966 0.366
C 1.109 -0.901 1.040
C 1.316 -1.559 2.267
S 2.490 -0.746 3.183
H 2.099 -2.038 -3.341
H -2.183 -1.980 -1.894
H -2.025 0.212 -2.920
H -2.884 -0.015 -0.671
H 0.639 1.535 -1.835
H 0.165 3.094 -0.190
H -1.167 2.809 1.741
H -0.204 1.373 2.045
H -1.755 1.248 1.205
H -0.884 -0.639 0.956
H 1.967 -0.898 0.372
H 0.727 -2.389 2.643
H 1.955 0.083 1.783

Product (Å), +3.3 kcal/mol from the start
C 1.241 -1.554 -2.751
C 0.619 -0.982 -1.891
C -0.175 -0.273 -0.884
Si -1.990 -0.552 -1.399
C 0.137 1.213 -0.951
C -0.117 2.142 -0.022
C -0.764 1.964 1.321
N 0.017 -0.928 0.420
C 1.369 -0.796 0.954
C 1.466 -1.622 2.197
S 1.899 -1.065 3.648
H 1.790 -2.065 -3.504
H -2.244 -1.993 -1.555
H -2.236 0.164 -2.662
H -2.854 0.000 -0.334
H 0.603 1.537 -1.874
H 0.196 3.150 -0.265
H -1.144 2.916 1.683
H -0.053 1.598 2.066
H -1.606 1.274 1.288
H -0.636 -0.542 1.088
H 2.056 -1.212 0.210
H 1.195 -2.668 2.067
H 1.670 0.235 1.161

Changing bonds at start, saddle and product (Å; atoms numbered as listed): S11–H24 1.34, 1.71, 2.82; C9–H24 3.36, 1.50, 1.09


CCO[C@]1(F)[SiH2][C@@H]1F → CCO[C]C(F)[SiH2]F

Start (Å)
C -0.812 -2.496 -0.195
C 0.104 -1.363 0.189
O -0.687 -0.156 0.158
C -0.027 0.957 0.569
F 0.347 0.895 1.898
Si -0.471 2.578 -0.257
C 1.088 1.526 -0.322
F 1.467 0.800 -1.424
H -0.272 -3.440 -0.153
H -1.655 -2.548 0.489
H -1.191 -2.357 -1.205
H 0.496 -1.496 1.197
H 0.935 -1.263 -0.508
H -1.420 2.491 -1.369
H -0.405 3.851 0.470
H 1.948 1.866 0.250

Saddle point (Å), 24.2 kcal/mol above the start
C -0.454 -2.698 0.073
C 0.199 -1.381 0.393
O -0.833 -0.350 0.296
C -0.464 0.842 0.022
F -0.016 1.891 1.488
Si -0.503 2.673 -0.180
C 0.830 1.380 -0.576
F 0.956 0.924 -1.879
H 0.278 -3.498 0.168
H -1.275 -2.897 0.757
H -0.835 -2.697 -0.945
H 0.578 -1.341 1.412
H 0.994 -1.132 -0.306
H -1.193 2.928 -1.468
H -0.574 3.947 0.553
H 1.753 1.257 -0.021

Product (Å), -23.1 kcal/mol from the start
C -0.329 -2.394 -1.506
C 0.213 -1.231 -0.721
O -0.852 -0.826 0.211
C -0.700 0.068 1.130
F -1.130 3.123 2.084
Si -0.339 2.562 0.835
C 0.480 0.886 1.269
F 1.685 0.717 0.537
H 0.419 -2.733 -2.221
H -0.576 -3.221 -0.845
H -1.225 -2.105 -2.052
H 1.091 -1.491 -0.140
H 0.441 -0.375 -1.349
H -1.233 2.419 -0.320
H 0.761 3.494 0.546
H 0.733 0.957 2.330

Changing bonds at start, saddle and product (Å; atoms numbered as listed): C4–F5 1.38, 1.86, 3.23; C4–Si6 1.87, 1.84, 2.54; F5–Si6 2.85, 1.91, 1.58